Loss of formaldehyde, calculated (gas phase, no zero-point energy; products apart; closed-shell steps only; ±0.6 kcal/mol)

(barrier, reaction energy; kcal/mol)
OCCSCC1CCC1 | C=O.CSCC1CCC1 | 93 | +20
COC(C)C(=O)CN(C)Cl | C/C=C(\O)CN(C)Cl.C=O | 62 | +16
CC/C(=C/C(C)COC)OC | C=O.CC/C=C/C(C)COC | 105 | +12
OCSCBr | C=O.SCBr | 54 | +20
C/N=C1/CCCOCO1 | C=O.CN1CCCC1=O | 87 | -6
C=CCSCO | C=CCS.C=O | 54 | +20